Loss of hydrogen cyanide, calculated barrier and reaction energy (electronic energies, gas phase; products apart; closed-shell steps only)

(barrier, reaction energy; kcal/mol)
CC[C@@H](C=N)[C@H](C)S | C#N.CCCC(C)S | 100 ± 1 | 8 ± 1
C/C(Cl)=C(/N)CC=N | C#N.C=C(N)C(C)Cl | 41 ± 1 | 11 ± 1
C=C(CO)OC=N | C#N.CC(=O)CO | 38 ± 1 | -5 ± 1
C=C(C)C(C)/N=C\Cl | C#N.C/C=C(/C)CCl | 49 ± 1 | 8 ± 1
C=N[Si]1(N=O)C=CNCN1 | C#N.O=N[SiH]1C=CNCN1 | 66 ± 2 | 26 ± 2
CC1=NCCCC1(S)C#N | C#N.CC1=C(S)CCC=N1 | 58 ± 1 | 21 ± 1
C=NC(C)(F)C(=N)NO | C#N.C/C(F)=C(\N)NO | 60 ± 1 | 20 ± 1
CCC(C)C#N | C#N.C/C=C/C | 94 ± 1 | 30 ± 1